Addition: 6 computed examples (electronic energies, gas phase; relative to separate molecules; from a machine-learned potential)

(barrier, reaction energy; kJ/mol)
C=P.OB(O)C1C=CCC1 → OB(O)[C@@H]1CC=C[C@H]1CP: 93 ± 3, -102 ± 3
C=P.N#CC1C=CCC1 → CPN=C=C1C=CCC1: 96 ± 3, -48 ± 3
CC#CNOC.N#CCN=C=O → CON=C=C(C)/N=C/CN=C=O: 143 ± 4, -100 ± 4
C1=CC(c2cccs2)CC1.Cl → Cl[C@@H]1CC[C@H](c2cccs2)C1: 145 ± 3, -75 ± 3
C1=CCC=C1.C1=CCCC1 → C1=C[C@@H]([C@H]2C=CCC2)CC1: 191 ± 9, -84 ± 2
N#CC1C=CCC1.P → N#C[C@@H]1CCC[C@H]1P: 193 ± 2, -96 ± 2